Easiest reactions found, calculated (gas phase, electronic energies; products apart)

From C=CC/C(S)=C/CO

| product | barrier (kcal/mol) | reaction energy (kcal/mol) | kind |
|---|---|---|---|
| C=CCC(=S)C=C.O | 29 ± 1 | 7 ± 1 | loss of water |
| OCC1CCCC1=S | 50 ± 2 | -23 ± 1 |  |
| OC/C=C1/CCCS1 | 55 ± 2 | -21 ± 1 |  |
| C[C@@H]1C[C@@]1(S)/C=C/O | 64 ± 1 | 3 ± 1 |  |
| C#C.C=C(S)CCO | 72 ± 1 | 38 ± 1 | loss of acetylene |
| C=CC.OCC#CS | 72 ± 1 | 39 ± 1 | loss of propene |
| C=CC[C@@H](S)[C@@H]1CO1 | 75 ± 1 | 13 ± 1 |  |

From OCC1=C(S)C=CC1

| product | barrier (kcal/mol) | reaction energy (kcal/mol) | kind |
|---|---|---|---|
| C=C1CC=CC1=S.O | 29 ± 1 | 4 ± 1 | loss of water |
| OCC1=CCC=C1S | 30 ± 1 | -1 ± 1 | [1,5] hydrogen shift |
| OCC1C=CC=C1S | 31 ± 1 | 1 ± 1 | [1,5] hydrogen shift |
| SC1=CCCC12CO2 | 71 ± 1 | 11 ± 1 |  |